Calculated relative energies of isomers, kJ/mol (electronic energies, gas phase; best shapes found)

| isomer | energy |
|---|---|
| CC1=C(C(C)F)C(=S)C[SiH2]C1 | 0 |
| CC1=C[SiH2]CC(S)=C1C(C)F | 21 ± 3 |
| C[C@H](F)C1=C2S[C@H]2[SiH2]C[C@H]1C | 81 ± 3 |

---

| isomer | energy |
|---|---|
| CCOP1OC1(C)C | 0 |
| CCOP(C)C(C)=O | 8 ± 2 |
| C=C(O)P(C)OCC | 52 ± 2 |

---

| isomer | energy |
|---|---|
| CC(C)(C)C(=N)C(=O)Br | 0 |
| CC(C)(C)C(=O)C(=N)Br | 21 ± 3 |
| CC(C)(CBr)C(=N)C=O | 37 ± 3 |

---

| isomer | energy |
|---|---|
| C=C(/C=C\C(=O)C=N)[SiH2]F | 0 |
| C=C=C(CC(=O)C=N)[SiH2]F | 47 ± 3 |
| C=C=C(/C=C(\O)C=N)[SiH2]F | 69 ± 3 |
| C=C(C=N)OCC#C[SiH2]F | 116 ± 3 |

---

| isomer | energy |
|---|---|
| C=CC1=CN=COC1(Cl)SN | 0 |
| C=CC1=C(SN)OC(Cl)N=C1 | 5 ± 3 |
| C=CC1=C(Cl)OC(SN)N=C1 | 16 ± 3 |
| C=CC(/C=N\C=O)=C(/Cl)SN | 38 ± 3 |
| NS[C@]1(Cl)OC=N[C@@H]2CC=C21 | 76 ± 3 |
| C=CC1=C(Cl)OC=NC1[NH2+][S-] | 78 ± 3 |
| C=CC1=C[N-]COC1(Cl)[S+]=N | 202 ± 9 |

---

| isomer | energy |
|---|---|
| C=CSN=C=O | 0 |
| O=C1CC2SN12 | 89 ± 2 |
| O=C1CC=[N+]1[S-] | 93 ± 2 |
| O=C1CN1C=S | 93 ± 2 |
| [O-]C1=S2#[N+]C2C1 | 194 ± 2 |